[2+2] cycloaddition, calculated (electronic energies, gas phase; relative to separate molecules)

barrier in kcal/mol
CC(C)=C=S.[O-]/C=C1\OC=[S+]1>>CC(C)=C1S[S+]2/C(=C/[O-])OC12  9.1 ± 0.8
C=C(O)C1=CC1.ClC1=CCCC1>>C=C(O)[C@]12C[C@H]1[C@@H]1CCC[C@@]12Cl  26.9 ± 2.2
F/C(Cl)=C\S.N=CC#CN=S>>N=CC1=C(N=S)[C@](F)(Cl)[C@H]1S  34.3 ± 2.1
CC#CC(=O)S.S=C1CN=CS1>>CC1=C(C(=O)S)SC12CN=CS2  45.6 ± 2.2